Lowest calculated barriers found (gas phase, electronic energies; relative to separate molecules; from a machine-learned potential, ±4 kJ/mol)

Reactions of CSC1CO1.Nc1ccccc1

| product | barrier (kJ/mol) | reaction energy (kJ/mol) |
|---|---|---|
| CSC(O)CNc1ccccc1 | 192 | -137 |
| CS[C@H]1O[C@@H]1C1(N)C=CCC=C1 | 280 | 40 |
| CS[C@H]1O[C@@H]1[C@@H]1C=CCC=C1N | 320 | 23 |
| N[C@@H]1C=C[C@@H](CS[C@H]2CO2)C=C1 | 338 | 80 |